Calculated barriers (gas phase, no zero-point energy; closed-shell steps only)

product, barrier (kJ/mol)

Start: C=C(N)O/C(=C/C)CO
C=C=N.CCC(=O)CO	200 ± 3
C/C=C(/O)CO.C=C=N	273 ± 3

Start: C=C(C)OC#CO
CC1=[O+][C-]=C(O)C1	148 ± 1  (ring closure (ring of 5))
C#CC.O=C=CO	184 ± 1
C=C=C.O=C=CO	198 ± 1
C=C1CC(O)[C]O1	231 ± 1

Start: CPC[C@]1(Cl)C[C@@H]1N
CP/C=C1\CC1N.Cl	267 ± 2  (loss of hydrogen chloride)
CPCC1=CC1N.Cl	281 ± 2  (loss of hydrogen chloride)
CPC[C@]1(Cl)[CH-][C@@H]1[NH3+]	285 ± 2  ([1,3] hydrogen shift)
CPCC(Cl)/C=C/N	285 ± 2